Easiest reactions found, calculated (electronic energies, gas phase; products apart; from a machine-learned potential, ±1.2 kJ/mol)

Reactions of C#CC(=O)CC=O
  C#CC(=C)O.[C-]#[O+]   barrier 172 kJ/mol, energy change 23 kJ/mol  (loss of carbon monoxide)
  C=COC=C=C=O   barrier 173 kJ/mol, energy change 29 kJ/mol  ([3,3] sigmatropic shift)
  C=C=C=O.C=C=O   barrier 234 kJ/mol, energy change 101 kJ/mol  (loss of ketene)
  C#C/C(O)=C/C=O   barrier 245 kJ/mol, energy change -25 kJ/mol  ([1,3] hydrogen shift)
  C#CC(=O)/C=C/O   barrier 252 kJ/mol, energy change 2 kJ/mol  ([1,3] hydrogen shift)
  O=c1ccocc1   barrier 310 kJ/mol, energy change -163 kJ/mol